Isomers, calculated energies in eV (electronic energies, gas phase; best shapes found; from a machine-learned potential, ±0.02 eV)

C[C@](O)(CS)[C@@H]1SC1=N  0.00
CC1(CS)OC(N)=C1S  0.15
CC(O)(CS)C(S)=C=N  0.32

---

CC/C([O-])=N/C  0.00
C=C([O-])CNC  0.91
C=C([O-])N(C)C  0.97
CN(C)/C=C\[O-]  1.45
[CH2-]N(C)C(C)=O  1.73
C=C([N-]C)OC  1.74
[CH-]=C(O)N(C)C  2.92

---

C=CC1[SiH2]CC(=O)S1  0.00
C/C=C(/S)[SiH2]C=C=O  0.68
C=CC1([SiH2]C)SC1=O  0.86
C=CC(=S)[SiH2]CC=O  1.00
C=CC1(S)[SiH2]CC1=O  1.03

---

CC1(CNN)CSC(=N)C1  0.00
CC(CS)(CC#N)CNN  0.20
CC(C)(CNN)CSC#N  0.41
CC(C=S)(CC=N)CNN  1.18